Computed barriers for different R in [R]C1CS1 with hydroxide (gas phase, no zero-point energy; relative to the pair in contact; lowest routes found)

R = tert-butyl: CC(C)(C)C1CS1.[OH-] → CC(C)(C)C(O)C[S-]

| R | barrier (kcal/mol) | reaction energy (kcal/mol) |
|---|---|---|
| oxiranyl | 7.3 ± 0.5 | -40.4 ± 0.5 |
| cyclopropyl | 9.0 ± 0.5 | -37.2 ± 0.5 |
| 4-(trifluoromethyl)phenyl | 10.7 ± 1.0 | -36.2 ± 1.0 |
| dimethylamino | 6.5 ± 0.5 | -38.8 ± 0.5 |
| methoxymethyl | 7.4 ± 0.6 | -36.6 ± 0.5 |
| allyl | 4.9 ± 0.5 | -41.1 ± 0.5 |
| 4-chlorophenyl | 11.4 ± 0.8 | -36.2 ± 0.8 |
| methoxy | 7.0 ± 0.5 | -41.3 ± 0.4 |
| tert-butyl | 11.6 ± 0.6 | -36.7 ± 0.6 |